Lowest calculated barriers found (gas phase, electronic energies; reactants and products apart)

Start: NC12C3=C[S+]1[C-]2C(F)O3

| product | reaction energy (kcal/mol) | barrier (kcal/mol) | kind |
|---|---|---|---|
| [NH2+]=C1C([O-])=CS/C1=C/F | -92 ± 2 | 7 ± 1 |  |
| C#C[C@]1(N)O[C@@H](F)C1=S | -55 ± 1 | 33 ± 1 |  |
| N=C1C2=CS[C@H]1[C@H](F)O2 | -37 ± 1 | 38 ± 1 |  |


Start: CNC(O)=C=O.N=C(Cl)C1=CC1

| product | reaction energy (kcal/mol) | barrier (kcal/mol) | kind |
|---|---|---|---|
| CNC(=O)C(=O)[C@H]1C[C@@H]1C(=N)Cl | -104 ± 1 | 3 ± 1 | addition |
| CNC(=O)C(=O)C(N)(Cl)C1=CC1 | -65 ± 1 | 4 ± 1 | addition |
| C/N=C(/O)C(=O)[C@H]1C[C@@H]1C(=N)Cl | -86 ± 1 | 6 ± 1 | addition |
| CNC(=O)C(=O)C1(C(=N)Cl)CC1 | -101 ± 1 | 9 ± 1 | addition |
| C/N=C(/O)C(=O)C(N)(Cl)C1=CC1 | -45 ± 1 | 15 ± 1 | addition |


Start: C=C(N)CO.N/C=C\C(=O)O

| product | reaction energy (kcal/mol) | barrier (kcal/mol) | kind |
|---|---|---|---|
| C=C(N)COC(N)CC(=O)O | -5 ± 1 | 44 ± 1 | addition |
| N=C(CO)CC(CN)C(=O)O | -13 ± 1 | 44 ± 1 | addition |
| C=C(N)COC(=O)/C=C\N.O | -2 ± 1 | 50 ± 1 |  |
| C=C(N)COC(N)C=C(O)O | 20 ± 1 | 63 ± 1 | addition |


Start: CO[C@H]1C(=O)O[C@@](S)(Cl)C1=O

| product | reaction energy (kcal/mol) | barrier (kcal/mol) | kind |
|---|---|---|---|
| CO[C@H]1C(=O)OC(=S)[C@@]1(O)Cl | -7 ± 1 | 26 ± 1 |  |
| COC(C(=O)Cl)C(=O)C(=O)S | -2 ± 1 | 30 ± 1 |  |
| COC1C(=O)OC(=S)C1=O.Cl | 8 ± 1 | 38 ± 1 | loss of hydrogen chloride |
| COC(C(=O)O)C(=O)C(=S)Cl | 0 ± 1 | 47 ± 1 |  |